Computed reactions, easiest found (gas phase, no zero-point energy; products apart; closed-shell steps only; from a machine-learned potential)

Reactions of FC(F)COCc1ccccc1
* C=C1C=CC=CC1.O=CC(F)F, energy change 1.79 ± 0.04 eV, barrier 2.69 ± 0.04 eV
* F.F/C=C/OCc1ccccc1, energy change 0.96 ± 0.04 eV, barrier 3.10 ± 0.04 eV  (loss of hydrogen fluoride)
* C=C(F)F.OCc1ccccc1, energy change 0.84 ± 0.04 eV, barrier 3.77 ± 0.04 eV
* FC1(F)COC[C@@H]2C=CC=C[C@H]21, energy change 0.45 ± 0.04 eV, barrier 3.78 ± 0.09 eV
* FC(F)[C@@H]1OCC2=CCC=C[C@H]21, energy change 0.72 ± 0.04 eV, barrier 4.13 ± 0.04 eV

Reactions of CCOCCCO
* C=CCO.CCO, energy change 0.80 ± 0.01 eV, barrier 3.16 ± 0.01 eV  (loss of ethanol)
* C=CCOCC.O, energy change 0.62 ± 0.01 eV, barrier 3.16 ± 0.01 eV  (loss of water)
* C=C.OCCCO, energy change 0.81 ± 0.01 eV, barrier 3.17 ± 0.01 eV  (loss of ethylene)
* CC.O=CCCO, energy change 0.12 ± 0.01 eV, barrier 3.93 ± 0.09 eV  (loss of ethane)
* C=CO.CCOC, energy change 1.00 ± 0.01 eV, barrier 3.93 ± 0.09 eV
* C=O.CCOCC, energy change 0.83 ± 0.01 eV, barrier 4.14 ± 0.01 eV  (loss of formaldehyde)
* C=CO.C=O.CC, energy change 1.39 ± 0.01 eV, barrier 4.20 ± 0.01 eV
* CC1CCCO1.O, energy change -0.28 ± 0.01 eV, barrier 4.35 ± 0.09 eV  (loss of water)

Reactions of OCCOCCF
* C=COCCO.F, energy change 0.43 ± 0.02 eV, barrier 2.86 ± 0.02 eV  (loss of hydrogen fluoride)
* C=COCCF.O, energy change 0.40 ± 0.02 eV, barrier 3.32 ± 0.02 eV  (loss of water)
* C=CO.OCCF, energy change 0.51 ± 0.02 eV, barrier 3.33 ± 0.02 eV
* C=CF.OCCO, energy change 0.68 ± 0.02 eV, barrier 3.47 ± 0.02 eV
* C=O.COCCF, energy change 0.97 ± 0.02 eV, barrier 4.60 ± 0.02 eV  (loss of formaldehyde)

Reactions of CC(C)COCCCl
* C=COCC(C)C.Cl, energy change 0.60 ± 0.02 eV, barrier 2.72 ± 0.02 eV  (loss of hydrogen chloride)
* CC(C)COC(C)Cl, energy change -0.31 ± 0.02 eV, barrier 2.83 ± 0.03 eV
* C=C(C)C.OCCCl, energy change 0.56 ± 0.02 eV, barrier 3.15 ± 0.02 eV
* CC(C)C=O.CCCl, energy change 0.11 ± 0.02 eV, barrier 4.05 ± 0.03 eV

Reactions of C=CCCOCCC#N
* C=CC#N.C=CCCO, energy change 0.67 ± 0.03 eV, barrier 2.65 ± 0.03 eV
* C[C@@H]1CCO[C@@H]1CC#N, energy change -0.94 ± 0.03 eV, barrier 3.96 ± 0.03 eV
* C=CCCOCC=C=N, energy change 1.15 ± 0.03 eV, barrier 4.04 ± 0.03 eV

Reactions of NC(=O)COCC1CCC1
* N=C(O)COCC1CCC1, energy change 0.53 ± 0.03 eV, barrier 2.06 ± 0.03 eV  ([1,3] hydrogen shift)
* C=CCCCOCC(N)=O, energy change -0.09 ± 0.03 eV, barrier 3.59 ± 0.09 eV

Reactions of C=CCCOCCc1ccccc1
* c1ccc(CC2CCCCO2)cc1, energy change -0.95 ± 0.02 eV, barrier 4.50 ± 0.03 eV

Reactions of C=C(C)COCC(C)C
* C=C(C)C.CC(C)C=O, energy change 0.12 ± 0.02 eV, barrier 2.13 ± 0.02 eV
* C=C(C)C.C=C(C)CO, energy change 0.63 ± 0.02 eV, barrier 3.26 ± 0.02 eV
* CC1COCC(C)(C)C1, energy change -0.92 ± 0.02 eV, barrier 4.50 ± 0.02 eV
* C.C#CCOCC(C)C, energy change 1.60 ± 0.02 eV, barrier 5.15 ± 0.02 eV  (loss of methane)